Easiest reactions found, calculated (electronic energies, gas phase; products apart; closed-shell steps only)

{"reactant": "C=CC(C)(Cl)[SiH2]F", "reactions_kj_mol": [{"product": "C=CC(C)(F)[SiH2]Cl", "reaction_energy": 67, "barrier": 164, "error": 2}, {"product": "C=C[C@H](C)[Si@H](F)Cl", "reaction_energy": -166, "barrier": 173, "error": 2}, {"product": "C=CC(=C)[SiH2]F.Cl", "reaction_energy": 65, "barrier": 196, "error": 2, "type": "loss of hydrogen chloride"}, {"product": "C=C=C(C)[SiH2]F.Cl", "reaction_energy": 109, "barrier": 245, "error": 2, "type": "loss of hydrogen chloride"}, {"product": "C[C@]1([SiH2]F)C[C@@H]1Cl", "reaction_energy": 29, "barrier": 255, "error": 9}]}


{"reactant": "O=C[C@]1([C@H](O)CCl)NO1", "reactions_kj_mol": [{"product": "N=C(OC=O)C(O)CCl", "reaction_energy": -243, "barrier": 168, "error": 9}]}


{"reactant": "C/C=C1\\CC=CN1NC", "reactions_kj_mol": [{"product": "C/C=C1\\CCC=N1.C=N", "reaction_energy": -34, "barrier": 178, "error": 3}, {"product": "C=C[C-]1CCC=[N+]1NC", "reaction_energy": 118, "barrier": 370, "error": 3, "type": "[1,5] hydrogen shift"}]}


{"reactant": "N=C(O)CC(F)F", "reactions_kj_mol": [{"product": "NC(=O)CC(F)F", "reaction_energy": -50, "barrier": 145, "error": 2, "type": "[1,3] hydrogen shift"}, {"product": "F.N=C(O)/C=C/F", "reaction_energy": 82, "barrier": 276, "error": 2, "type": "loss of hydrogen fluoride"}, {"product": "N=C=CC(F)F.O", "reaction_energy": 150, "barrier": 339, "error": 2, "type": "loss of water"}, {"product": "CC(F)F.N=C=O", "reaction_energy": 8, "barrier": 355, "error": 2, "type": "loss of isocyanic acid"}, {"product": "C=CF.N=C(O)F", "reaction_energy": 121, "barrier": 357, "error": 2}]}


{"reactant": "CO[C@]1(O)N=CC[C@]1(F)CF", "reactions_kj_mol": [{"product": "C=O.OC1=NCCC1(F)CF", "reaction_energy": 49, "barrier": 204, "error": 3, "type": "loss of formaldehyde"}, {"product": "COC(=O)C(F)(CF)CC=N", "reaction_energy": -12, "barrier": 207, "error": 3}, {"product": "CO.O=C1N=CCC1(F)CF", "reaction_energy": 58, "barrier": 207, "error": 3, "type": "loss of methanol"}, {"product": "CO.OC1=NC=CC1(F)CF", "reaction_energy": 97, "barrier": 244, "error": 3, "type": "loss of methanol"}, {"product": "COC1=NC=CC1(F)CF.O", "reaction_energy": 75, "barrier": 246, "error": 3, "type": "loss of water"}, {"product": "COC1=N[C@@H](O)C[C@]1(F)CF", "reaction_energy": -15, "barrier": 282, "error": 3, "type": "[1,3] shift of a group"}]}


{"reactant": "N#CCCC(=N)O", "reactions_kj_mol": [{"product": "N#CCCC(N)=O", "reaction_energy": -52, "barrier": 144, "error": 2, "type": "[1,3] hydrogen shift"}, {"product": "N=C1CCC(=N)O1", "reaction_energy": 2, "barrier": 267, "error": 2}, {"product": "N#CCCC#N.O", "reaction_energy": 43, "barrier": 273, "error": 2, "type": "loss of water"}, {"product": "N=C1CCC(=O)N1", "reaction_energy": -75, "barrier": 279, "error": 2}, {"product": "N#CC/C=C(/N)O", "reaction_energy": 46, "barrier": 293, "error": 2, "type": "[1,3] hydrogen shift"}, {"product": "C=C=NNC(=C)O", "reaction_energy": 272, "barrier": 339, "error": 2, "type": "[3,3] sigmatropic shift"}, {"product": "CCC#N.N=C=O", "reaction_energy": 12, "barrier": 367, "error": 2, "type": "loss of isocyanic acid"}]}